Calculated relative energies of isomers, kcal/mol (gas phase, no zero-point energy; best shapes found; from a machine-learned potential)

CC1CC(=N)CCC1=O < C=C1CC(C)C(=O)CN1 < C=C1ON=C(C)CC1C < C=C1CC(C)C(=C)ON1 < C=C=C(C)CC(=C)NO
0.0, 10.5 ± 0.6, 46.7 ± 0.6, 60.9 ± 0.6, 83.5 ± 0.6

---

CC(=O)OCSC(C)=O < CC(=O)CC(=O)SCO < C=C(O)SCOC(C)=O < C=C(O)OCSC(C)=O
0.0, 10.5 ± 0.6, 21.3 ± 0.6, 25.2 ± 0.6

---

CC#CC1=NNCCC1 < CC#CC1=CCCNN1 < C=C=C=C1CCCNN1
0.0, 8.7 ± 0.6, 21.7 ± 0.6

---

COP(=O)(OC)OCCN < COP(=O)(NCCO)OC < COP1(O)(OC)OC1CN
0.0, 4.8 ± 0.7, 47.4 ± 0.7

---

CC(=O)SCCC(=O)O < CC(=O)SCC=C(O)O < CC1(O)OC(O)=CCS1
0.0, 26.7 ± 0.6, 30.1 ± 0.6

---

O=NOCC(=O)SC[SiH3] < O=C(C[N+](=O)[O-])SC[SiH3] < O=C(/C=[N+](/[O-])O)SC[SiH3] < C=[N+]([O-])OC(=O)SC[SiH3] < O=NCC(=O)S(=O)C[SiH3] < C=[S+]C(=O)CN([O-])O[SiH3]
0.0, 1.5 ± 0.6, 5.9 ± 0.6, 14.5 ± 0.6, 20.7 ± 0.6, 36.2 ± 2.1

---

CCC(/C(O)=C/N)=C(\C)F < CCC(/C(O)=C\N)=C(/C)F < CCC1=C(O)[C@@H](N)[C@@]1(C)F < CCC1=C([O-])[C@@H]([NH3+])[C@@]1(C)F
0.0, 1.1 ± 0.7, 1.7 ± 0.7, 25.4 ± 0.7

---

C=C/C(CS)=C(/Cl)C=N < C=C=C(CS)/C(Cl)=N/C < C=C=C(CS)C1(Cl)CN1
0.0, 11.9 ± 0.6, 31.0 ± 0.6

---

COP(=O)(OC)OCC(=O)O < COP1(O)(OC)OCC(=O)O1 < COC1(O)COP(=O)(OC)O1 < COP(=O)(OC)OC=C(O)O < COP1(O)(OC)OC1C(=O)O < COP1(O)(OCC(=O)O)CO1
0.0, 9.7 ± 0.8, 10.2 ± 0.8, 23.9 ± 0.8, 44.4 ± 0.8, 52.2 ± 0.8

---

N#CCC(=O)SCC(N)=O < N#CCC1(O)NC(=O)CS1 < N#CCC(=O)NC(=O)CS < N#CCC(=O)SCC(=N)O < N#CCC1(O)OC(=N)CS1 < N#C/C=C1\OC(N)(O)CS1 < N#CCC(=O)S/C=C(\N)O < N=C1CC(=O)SC=C(N)O1
0.0, 0.7 ± 0.7, 1.9 ± 0.7, 13.5 ± 0.7, 16.2 ± 0.7, 18.3 ± 0.7, 19.4 ± 0.7, 23.2 ± 0.7